[1,5] shift of a group, calculated (gas phase, no zero-point energy; closed-shell steps only; machine-learned potential, ±0.03 eV)

(barrier, reaction energy; eV)
COC1=C(C)C1=S → CSC1=C(C)C1=O: 2.25, -0.64
C=C1C([SiH3])=N[C@H](Cl)[C@@H]1O → OC1C/C1=C([SiH3])/N=C/Cl: 2.97, 1.62
CC(S)=C=C1CC=N1 → CC#CC1=NC(S)C1: 2.69, -0.24
CC(=S)C#CN1SCC1O → CC1=C=C=NC(O)CSS1: 1.65, -1.21
C=C/C(P)=C(C)\C(Br)=C\O → CC(=C=CO)/C(P)=C\CBr: 2.71, 0.79
C#C/C(C)=N\C(C)C → CC=C=C(C)/N=C/C: 3.17, -0.02